Lowest calculated barriers found (gas phase, no zero-point energy; relative to separate molecules; from a machine-learned potential, ±0.8 kcal/mol)

**C=N/C(C)=C\S.NNC(N)=S**

| product | reaction energy (kcal/mol) | barrier (kcal/mol) |
|---|---|---|
| C=N/C(C)=C\SC(N)(S)NN | 7 | 31 |
| C=N[C@H](C)[C@H](S)SC(=N)NN | -4 | 34 |